Loss of hydrogen chloride, calculated reaction energy (electronic energies, gas phase; products apart; closed-shell steps only; ±2 kJ/mol)

reaction energy in kJ/mol
C=C=C(CCl)[C@H](O)[C@H](C)N>>C#CC(=C)[C@H](O)[C@H](C)N.Cl  79
C=CC(C)C(C)(C)Cl>>C=CC(C)C(=C)C.Cl  87
CS[C@]1(C)C[C@@H]1Cl>>CSC1(C)C=C1.Cl  177
C[C@H](ON)[C@H](O)Cl>>CC(C=O)ON.Cl  61
CCOCN(S)OC(C)Cl>>C=CON(S)COCC.Cl  105
CC1=C(Cl)C1(C)N>>CC#CC(C)=N.Cl  -32